Calculated reactions (gas phase, electronic energies; relative to the pair in contact; from a machine-learned potential, ±0.6 kcal/mol)

{
  "reactant": "C=[O+]C.O=C(O)CCBr",
  "reactions_kcal_mol": [
    {
      "product": "COCOC(=[OH+])CCBr",
      "barrier": 0.3,
      "type": "addition"
    },
    {
      "product": "C=O.COC(=[OH+])CCBr",
      "barrier": 20.7,
      "type": "substitution at carbon"
    },
    {
      "product": "C=O.C[OH+]C(=O)CCBr",
      "barrier": 60.5,
      "type": "substitution at carbon"
    }
  ]
}